[1,2] hydrogen shift: 6 computed examples (gas phase, electronic energies; closed-shell steps only; machine-learned potential, ±0.5 kcal/mol)

(barrier, reaction energy; kcal/mol)
O/N=C(/F)C#CCl | [O-]/[NH+]=C(/F)C#CCl | 59.5 | +14.8
C=CSC1C=CCC1 | C=C[SH+]C1=C[CH-]CC1 | 91.7 | +58.4
C/C(=C\O)[SiH](C)C | CC([C]O)[SiH](C)C | 66.2 | +42.5
C1=NOC[C@H]2O[C@@H]12 | [C]1NOC[C@H]2O[C@@H]12 | 78.9 | +33.1
CNC/C(C)=N/CSCl | CNC/C(C)=N/[CH-][SH+]Cl | 59.1 | +24.6
NC1=[NH+][CH-]OC1 | NC1=NCOC1 | 29.0 | -55.4